Calculated reaction energies (gas phase, no zero-point energy; products apart; closed-shell steps only; from a machine-learned potential, ±2 kJ/mol)

From CC/C(=N\N)C(N)SC
* C=S.CC/C(=C/N)NN, reaction energy 164 kJ/mol
* CC.CSC(N)C#[N+][NH-], reaction energy 205 kJ/mol  (loss of ethane)


From CC=C=C(F)C(C)(C)CC
* C=CC#CC(C)(C)CC.F, reaction energy 42 kJ/mol  (loss of hydrogen fluoride)
* C=C(C)CC.CCC#CF, reaction energy 173 kJ/mol


From BS/C(N)=C\C(C)(F)N=C
* BSC(=N)/C=C(\C)N=C.F, reaction energy 44 kJ/mol  (loss of hydrogen fluoride)
* BSC(=N)/C=C(/C)N=C.F, reaction energy 39 kJ/mol  (loss of hydrogen fluoride)
* BSC(=N)CC(C)(F)N=C, reaction energy -32 kJ/mol  ([1,3] hydrogen shift)
* BSC(=N)/C=C(/C)F.C=N, reaction energy 84 kJ/mol


From C=C(N)C(=C)OC(C)N
* C=C(N)C(C)=O.CC=N, reaction energy 12 kJ/mol
* C=C(N)C(=C)O.CC=N, reaction energy 70 kJ/mol
* C=COC(=C)C(=C)N.N, reaction energy 98 kJ/mol  (loss of ammonia)


From CCO[C@@H](O)O[C@@H](C)CC
* CCC(C)OC=O.CCO, reaction energy 4 kJ/mol  (loss of ethanol)
* C=CCC.CCOC(O)O, reaction energy 74 kJ/mol
* C/C=C/C.CCOC(O)O, reaction energy 64 kJ/mol
* C=C.CCC(C)OC(O)O, reaction energy 72 kJ/mol  (loss of ethylene)
* CC.CCC(C)OC(=O)O, reaction energy -81 kJ/mol  (loss of ethane)


From C[C@@H]1C(=S)C[C@H]1ON
* C=CON.CC=C=S, reaction energy 114 kJ/mol  (retro-[2+2] cycloaddition)
* CC1=C(S)CC1ON, reaction energy 19 kJ/mol
* CC1=CCC1=S.NO, reaction energy 69 kJ/mol
* CC1C(=O)CC1=S.N, reaction energy -138 kJ/mol  (loss of ammonia)


From C=CON/C(=C/C)NC
* CNC(=N)C(C)CC=O, reaction energy -264 kJ/mol  ([3,3] sigmatropic shift)


From CC(=N)C(O)N=C=O
* CC(=N)C=O.N#CO, reaction energy 156 kJ/mol
* CC(=N)C=O.N=C=O, reaction energy 53 kJ/mol  (loss of isocyanic acid)
* C/C(N)=C(\O)N=C=O, reaction energy 19 kJ/mol  ([1,3] hydrogen shift)
* N=C1CC(O)=NC1O, reaction energy 23 kJ/mol